Calculated reactions (gas phase, electronic energies; relative to separate molecules; closed-shell steps only; from a machine-learned potential)

reaction, barrier (eV)
CC1=CN(C=O)S1.CN1N/C1=N/F>>CC1=CN(C(O)N(F)C2=NN2C)S1  1.13 ± 0.04
CC1=CN(C=O)S1.CN1N/C1=N/F>>CN1N=C1N(F)C1(C)CN(C=O)S1  1.23 ± 0.04
C[C@]12COC[C@H](C1)N2O>>CC12COCC(C1)[NH+]2[O-]  2.18 ± 0.03
FC(C#CCl)C1=NC1>>N#CCC(Cl)=C=CF  1.38 ± 0.02
FC(C#CCl)C1=NC1>>FC(Cl)=C=CC1=NC1  2.79 ± 0.02
FC(C#CCl)C1=NC1>>FC1(C2=NC2)C=C1Cl  2.91 ± 0.02
N#CC(N)(O)/N=C/N>>N.N#CC(=O)/N=C/N  1.57 ± 0.02
N#CC(N)(O)/N=C/N>>N#CC(=N)/N=C/N.O  2.46 ± 0.03
CCS/N=C\N.CSC1(S)C=C1>>CCS/N=C\N[C@H]1C[C@]1(S)SC  1.57 ± 0.04
CCS/N=C\N.CSC1(S)C=C1>>CCSN(C=N)[C@H]1C[C@@]1(S)SC  1.84 ± 0.04
CCS/N=C\N.CSC1(S)C=C1>>CCSN(CN)SC1(SC)C=C1  3.59 ± 0.04
CN1O[C@H]2CCN[C@]1(F)C2>>C=CCC/[NH+]=C(/F)N(C)[O-]  2.07 ± 0.03
CN1O[C@H]2CCN[C@]1(F)C2>>CNOC1CCN=C(F)C1  2.16 ± 0.03
CN1O[C@H]2CCN[C@]1(F)C2>>C=N[C@@]1(F)C[C@@H](O)CCN1  2.18 ± 0.09
CN1O[C@H]2CCN[C@]1(F)C2>>CN(O)C1(F)CC=CCN1  2.63 ± 0.03
CN1O[C@H]2CCN[C@]1(F)C2>>CN1OC2CCN=C1C2.F  2.93 ± 0.03
CC1=CC(O)NS1>>Cc1ccns1.O  1.68 ± 0.02
CC1=CC(O)NS1>>C/C(=C/C=O)SN  1.82 ± 0.02
CC1=CC(O)NS1>>C[C-](/C=C\O)[S+]=N  1.88 ± 0.02
CC1=CC(O)NS1>>CC(=S)/C=C(\N)O  2.93 ± 0.02
CC1=CC(O)NS1>>CC(=S)CC(=N)O  3.05 ± 0.09
CC1=CC(O)NS1>>C=C(C)SNC=O  3.23 ± 0.02
CCOCCCNC>>C=CCOCC.CN  2.99 ± 0.03
CCOCCCNC>>C=CCNC.CCO  3.17 ± 0.02
CCOCCCNC>>C=COCC.CNC  3.80 ± 0.09